Loss of ethylene, calculated (gas phase, electronic energies; closed-shell steps only)

barrier in kJ/mol
- CCC([SiH3])/C(Cl)=C(\C)OC → C=C.COC(C)/C(Cl)=C\[SiH3]: 265 ± 3
- C=CO/C(C)=C(\C)C#N → C=C.C=C(C#N)C(C)=O: 262 ± 9
- C=C1CO[SiH2]SN1CC → C=C.CC1=NS[SiH2]OC1: 216 ± 3
- O=C1OCCC1(Cl)Cl → C=C.O=C1OC1(Cl)Cl: 358 ± 2
- CCC#CCC(C)OC → C#CCC(C)OC.C=C: 480 ± 2
- CCOC(=O)N(C)OCC → C=C.CCON(C)C(=O)O: 215 ± 3